Calculated reaction energies (electronic energies, gas phase; from a machine-learned potential, ±0.8 kcal/mol)

**CC(=O)C1=C2CCC(CC1)N2**
→ C=CCCC(=N)C(=C)C(C)=O: energy change +0.7 kcal/mol
→ CC(=O)C1=C2CCC(C[CH-]1)[NH2+]2: energy change +26.9 kcal/mol
→ C/C(O)=C1/CC[C@@H]2N[C@]13C[C@@H]23: energy change +36.5 kcal/mol
→ C[C@@H](O)C1=C2C=C[C@@H](CC1)N2: energy change +27.8 kcal/mol
→ CC/C(C(C)=O)=C1/CCC=N1: energy change -21.3 kcal/mol